Lowest calculated barriers found (electronic energies, gas phase)

reactant: C/C=C(\C)C(C)/N=C/O
product: C/C=C(\C)C(C)NC=O
barrier: 36 ± 1 kcal/mol
reaction energy: -11 ± 1 kcal/mol

reactant: C/C=C(\C)C(C)/N=C/O
product: CC1=N[C@@H](O)[C@@H](C)[C@H]1C
barrier: 74 ± 1 kcal/mol
reaction energy: -14 ± 1 kcal/mol

* * *

reactant: C=C/C(=C\O)C(C)C
product: C/C=C(\C=O)C(C)C
barrier: 25 ± 1 kcal/mol
reaction energy: -9 ± 1 kcal/mol

reactant: C=C/C(=C\O)C(C)C
product: CC(C)C1=CCC1O
barrier: 57 ± 1 kcal/mol
reaction energy: +9 ± 1 kcal/mol

reactant: C=C/C(=C\O)C(C)C
product: C/C=C1/C(O)C1(C)C
barrier: 71 ± 2 kcal/mol
reaction energy: +20 ± 1 kcal/mol

reactant: C=C/C(=C\O)C(C)C
product: C=C[C@@]1(CO)C[C@@H]1C
barrier: 75 ± 2 kcal/mol
reaction energy: +13 ± 1 kcal/mol

* * *

reactant: O/N=C/CS[SH+]c1ccc(S)[n-]1
product: O/N=C/CS[SH+]c1ccc([S-])[nH]1
barrier: 37 ± 1 kcal/mol
reaction energy: -5 ± 1 kcal/mol